Calculated barriers (gas phase, no zero-point energy; relative to separate molecules)

{
 "reactant": "CC(C=N)C(C)(C)N",
 "reactions_ev": [
  {
   "product": "C/C=C/N.CC(C)=N",
   "barrier": 1.74,
   "error": 0.02
  },
  {
   "product": "C/C(=C/N)C(C)(C)N",
   "barrier": 2.27,
   "error": 0.02
  },
  {
   "product": "C=C(C)C(C)C=N.N",
   "barrier": 3.03,
   "error": 0.02,
   "type": "loss of ammonia"
  },
  {
   "product": "C.CC(=N)C(C)C=N",
   "barrier": 3.64,
   "error": 0.09,
   "type": "loss of methane"
  },
  {
   "product": "C.C/C(N)=C(\\C)C=N",
   "barrier": 3.9,
   "error": 0.02,
   "type": "loss of methane"
  },
  {
   "product": "CC(C)=N.CCC=N",
   "barrier": 4.13,
   "error": 0.02
  }
 ]
}

{
 "reactant": "ClC12CN1CN2.NC1=NC=C=C1",
 "reactions_ev": [
  {
   "product": "Nc1cc([NH+]2CN3CC32Cl)c[n-]1",
   "barrier": 0.03,
   "error": 0.09,
   "type": "addition"
  },
  {
   "product": "ClC12CN1CN2.N=C1C=C=CN1",
   "barrier": 0.73,
   "error": 0.09,
   "type": "hydrogen shift, carried by another molecule"
  }
 ]
}

{
 "reactant": "C=N[SiH](N)/C(C)=N\\B(C)C",
 "reactions_ev": [
  {
   "product": "C=[NH+][SiH]1N[B-](C)(C)N=C1C",
   "barrier": 2.29,
   "error": 0.03
  },
  {
   "product": "C/N=[SiH]/N.C=C=NB(C)C",
   "barrier": 3.04,
   "error": 0.03
  }
 ]
}

{
 "reactant": "CB(N)N(C)CC(C)Br",
 "reactions_ev": [
  {
   "product": "Br.C/C=C/N(C)B(C)N",
   "barrier": 2.31,
   "error": 0.03,
   "type": "loss of hydrogen bromide"
  },
  {
   "product": "Br.C=CCN(C)B(C)N",
   "barrier": 2.35,
   "error": 0.03,
   "type": "loss of hydrogen bromide"
  },
  {
   "product": "Br.C/C=C\\N(C)B(C)N",
   "barrier": 2.86,
   "error": 0.09,
   "type": "loss of hydrogen bromide"
  },
  {
   "product": "CB(N)[NH+](C)C[C-](C)Br",
   "barrier": 3.19,
   "error": 0.03,
   "type": "[1,3] hydrogen shift"
  }
 ]
}